Computed reactions, easiest found (gas phase, no zero-point energy; reactants and products apart; closed-shell steps only)

reaction, barrier, reaction energy (kJ/mol)
CCOC(F)/C(C)=C(/C)Cl>>C/C(=C\F)C(C)Cl.CC=O  237 ± 3  52 ± 3
CCOC(F)/C(C)=C(/C)Cl>>C/C(=C/F)C(C)Cl.CC=O  252 ± 3  62 ± 3
CCOC(F)/C(C)=C(/C)Cl>>C=C=C(C)C(F)OCC.Cl  276 ± 3  128 ± 3
CCOC(F)/C(C)=C(/C)Cl>>C=C(Cl)/C(C)=C/F.CCO  363 ± 3  99 ± 3
CCOC(F)/C(C)=C(/C)Cl>>C/C(Cl)=C(\C)C(=O)F.CC  412 ± 3  -15 ± 3
O=C1C(O)=CC1F>>O=C=C(O)/C=C/F  136 ± 2  68 ± 2
O=C1C(O)=CC1F>>O=C1[C@@H]2[C@H](F)[C@@]12O  168 ± 2  94 ± 2
O=C1C(O)=CC1F>>O=C1CC(F)C1=O  327 ± 2  2 ± 2
O=C1C(O)=CC1F>>O=C=CC(F)C=O  331 ± 2  -11 ± 2
CN(P)/N=C\Cl.NC(Cl)=C=O>>CN(/N=C\Cl)PC(N)(Cl)C=O  77 ± 3  -162 ± 3
CC1=C(C)CC(C)SB1>>CC1=[BH-][SH+]C(C)C=C1C  235 ± 3  190 ± 3
CC1=C(C)CC(C)SB1>>C[C@@H]1C[C@@]2(C)B(S1)[C@H]2C  314 ± 3  153 ± 3
CC1=C(C)CC(C)SB1>>C=CSBC(C)C(=C)C  318 ± 3  130 ± 3
CC1=C(C)CC(C)SB1>>C/C=C/C(C)=C(/C)BS  319 ± 9  74 ± 3
CC1=C(C)CC(C)SB1>>C=CC/C(C)=C(/C)BS  349 ± 3  97 ± 3